Easiest reactions found, calculated (electronic energies, gas phase; products apart; from a machine-learned potential)

{"reactant": "N#COC1=C(SS)OCCO1", "reactions_kj_mol": [{"product": "N#COC1OCCOC12SS2", "reaction_energy": -20, "barrier": 229, "error": 9}]}

---

{"reactant": "CCOC1=C=COCN1", "reactions_kj_mol": [{"product": "C#CC(=N)OCC.C=O", "reaction_energy": 10, "barrier": 116, "error": 3, "type": "retro-[4+2] cycloaddition"}, {"product": "C=N.CCOC#CC=O", "reaction_energy": 78, "barrier": 138, "error": 3, "type": "retro-[4+2] cycloaddition"}, {"product": "C#C/C(=N\\CO)OCC", "reaction_energy": -55, "barrier": 261, "error": 3}, {"product": "CCOC1=NCOC=C1", "reaction_energy": -201, "barrier": 300, "error": 3, "type": "[1,3] hydrogen shift"}]}